Isomers, calculated energies in kcal/mol (gas phase, no zero-point energy; best shapes found; ±0.6 kcal/mol)

| isomer | energy |
|---|---|
| O=C(Cl)C1=CC(O)(Cl)SC1 | 0 |
| O=C(Cl)C1=C(Cl)C(O)SC1 | 3 |
| O=C(Cl)[C@@H]1CS[C@H]2O[C@]21Cl | 15 |
| O=C/C(Cl)=C(\CS)C(=O)Cl | 16 |

| isomer | energy |
|---|---|
| COC(=O)COCC(=O)OC | 0 |
| CO[C@@H]1O[C@@]2(OC)CO[C@@H]1O2 | 25 |
| COC(=O)CO/C=C(/O)OC | 30 |

| isomer | energy |
|---|---|
| O=C(F)C1C=CCCC1 | 0 |
| F[C@@]12C=CC[C@@H](CC1)O2 | 14 |
| OC1(F)CC=CC=CC1 | 17 |
| CC/C=C\C=C/C(=O)F | 18 |
| OC1(F)C=CC=CCC1 | 19 |
| OC1=CC=CC(F)CC1 | 23 |
| OC1C=CC=C(F)CC1 | 27 |
| F[C@@]12CCCC=C[C@@H]1O2 | 36 |

| isomer | energy |
|---|---|
| CC(=O)NCOCF | 0 |
| C/C(O)=N\COCF | 12 |
| C=C(O)NCOCF | 23 |